Computed reactions, easiest found (electronic energies, gas phase; products apart; machine-learned potential)

reaction, barrier, reaction energy (kcal/mol)
C[C@@]12N=C=C[C@@H]1NCC=C2Cl >> CC1=N/[C]/C=C\NC/C=C\1Cl  21.4 ± 2.1  -18.8 ± 2.2
C#CC(C)N=[N+]=[N-] >> CC=C=CN=[N+]=[N-]  26.0 ± 0.5  -3.0 ± 0.5
C#CC(C)N=[N+]=[N-] >> C#CC(C)=N.N#N  40.8 ± 2.1  -55.8 ± 0.5
C#CC(C)N=[N+]=[N-] >> C#C/C=N/C.N#N  41.9 ± 2.1  -45.5 ± 0.5
C#CC(C)N=[N+]=[N-] >> C#CC=C.[N-]=[N+]=N  43.7 ± 0.5  17.0 ± 0.5
C#CC(C)N=[N+]=[N-] >> C#C/C(C)=N\N=N  60.7 ± 0.5  8.8 ± 0.6
COCC(C)N=[N+]=[N-] >> C/N=C/COC.N#N  41.9 ± 2.1  -42.6 ± 0.6
COCC(C)N=[N+]=[N-] >> C/N=C\COC.N#N  42.6 ± 2.1  -39.5 ± 0.6
COCC(C)N=[N+]=[N-] >> C/C=N/COC.N#N  43.1 ± 2.1  -48.1 ± 0.6
COCC(C)N=[N+]=[N-] >> C/C=C/OC.[N-]=[N+]=N  46.6 ± 0.6  16.8 ± 0.6
COCC(C)N=[N+]=[N-] >> C=CCOC.[N-]=[N+]=N  46.8 ± 0.6  22.9 ± 0.6
COCC(C)N=[N+]=[N-] >> COC/C(C)=N\N=N  61.3 ± 0.6  10.7 ± 0.6
NCC(=O)NC[N+](=O)[O-] >> C=N.NCC(=O)ON=O  43.4 ± 0.6  31.1 ± 0.6
NCC(=O)NC[N+](=O)[O-] >> C=NC(=O)CN.O=NO  44.8 ± 0.6  30.1 ± 0.6
NCC(=O)NC[N+](=O)[O-] >> NCC(=O)NCON=O  47.1 ± 0.7  1.5 ± 0.6
NCC(=O)NC[N+](=O)[O-] >> C=[NH+]/C([O-])=C\N.O=NO  62.8 ± 0.7  55.9 ± 0.6
NCC(=O)NC[N+](=O)[O-] >> NCC(=O)N/C=[N+](\[O-])O  66.3 ± 0.6  18.3 ± 0.6
C=CO/C(C)=C(/S)C=O >> C=CO/C=C(/S)C(C)=O  42.5 ± 0.6  -0.5 ± 0.6
C=CO/C(C)=C(/S)C=O >> C[C@@]12C[C@@H](OC=C1S)O2  47.6 ± 2.1  0.5 ± 0.6
C=CO/C(C)=C(/S)C=O >> C=C.CC(=O)C(S)=C=O  62.1 ± 0.6  7.5 ± 0.6
CB(C)/C=N\[SiH2]F >> CB/C=N\[SiH](C)F  35.8 ± 0.5  -0.9 ± 0.5
CB(C)/C=N\[SiH2]F >> CB1C=N[SiH](F)C1.[H][H]  69.8 ± 0.5  9.1 ± 0.5